Computed reactions, easiest found (gas phase, electronic energies; reactants and products apart; from a machine-learned potential)

C[C@@H](C#N)[C@@](N)(S)CCCO
* C[C@@H](C#N)[C@@]([NH3+])([S-])CCCO, Ea = 1.51 ± 0.03 eV, reaction energy 0.57 ± 0.03 eV
* CC(C#N)C(=N)CCCO.S, Ea = 1.81 ± 0.03 eV, reaction energy 0.69 ± 0.03 eV
* CCC#N.NC(=S)CCCO, Ea = 2.76 ± 0.03 eV, reaction energy 0.01 ± 0.03 eV
* C[C@H]1[C]NS[C@@]1(N)CCCO, Ea = 2.91 ± 0.03 eV, reaction energy 1.79 ± 0.03 eV
* CC(C#N)/C(S)=C\CCO.N, Ea = 3.22 ± 0.03 eV, reaction energy 0.65 ± 0.03 eV
* CC(C#N)C(=N)S.CCCO, Ea = 4.40 ± 0.03 eV, reaction energy 0.71 ± 0.03 eV
* C=CC#N.NC(S)CCCO, Ea = 4.48 ± 0.03 eV, reaction energy 1.12 ± 0.03 eV

CN1CC(O)OOC1=O
* CN(CC(=O)O)C(=O)O, Ea = 1.63 ± 0.09 eV, reaction energy -3.59 ± 0.03 eV
* CN(CC=O)C(=O)OO, Ea = 2.09 ± 0.03 eV, reaction energy 0.19 ± 0.03 eV
* CNCC1OOC(=O)O1, Ea = 2.10 ± 0.03 eV, reaction energy 0.34 ± 0.03 eV
* CN1CC(O)(O)OC1=O, Ea = 2.26 ± 0.03 eV, reaction energy -3.18 ± 0.03 eV
* CN1CC(OO)OC1=O, Ea = 2.47 ± 0.03 eV, reaction energy -0.21 ± 0.03 eV
* CN1C[C@@H]2OO[C@@]1(O)O2, Ea = 2.73 ± 0.03 eV, reaction energy 0.92 ± 0.03 eV
* CN(C)C(=O)OOC=O, Ea = 3.87 ± 0.03 eV, reaction energy -0.05 ± 0.03 eV

C=NC1C=C(CC)C1=S
* C=N/C=C/C(=C=S)CC, Ea = 1.05 ± 0.03 eV, reaction energy -0.17 ± 0.03 eV
* C#N.CCC1C=CC1=S, Ea = 2.12 ± 0.03 eV, reaction energy 0.24 ± 0.03 eV
* CCC1=CC2=NCSC12, Ea = 2.56 ± 0.03 eV, reaction energy -0.24 ± 0.03 eV
* CCC1=C2SCNC2=C1, Ea = 3.58 ± 0.09 eV, reaction energy 1.37 ± 0.03 eV

C=C(O)BOC.OB1OCC1=S
* COBC(=O)CSC1COB1O, Ea = 0.48 ± 0.04 eV, reaction energy -1.14 ± 0.04 eV
* C=C(O)BOB(O)OCC(C)=S, Ea = 2.92 ± 0.09 eV, reaction energy -2.81 ± 0.04 eV

C=C([BH2-]C/C(S)=[NH+]/N)C(C)=O
* C=C1[BH-](C(C)(S)NN)[O+]=C1C, Ea = 1.16 ± 0.03 eV, reaction energy -0.08 ± 0.03 eV

N#C[C@@H]1C[C@@]1(N)C=S
* N=C=CCC(=N)C=S, Ea = 1.76 ± 0.03 eV, reaction energy 0.64 ± 0.02 eV
* CC(C#N)C(=N)C=S, Ea = 2.24 ± 0.09 eV, reaction energy -0.44 ± 0.02 eV
* N#CCCC(=N)C=S, Ea = 2.68 ± 0.09 eV, reaction energy -0.46 ± 0.02 eV

C/C=N/C(F)=N\N
* CC/N=C(/F)N=N, Ea = 1.69 ± 0.02 eV, reaction energy 0.55 ± 0.02 eV
* C=CN/C(F)=N\N, Ea = 3.10 ± 0.02 eV, reaction energy 0.10 ± 0.02 eV

CNC/C(C)=N/CSCl
* C=NC(=C)CNC.SCl, Ea = 2.12 ± 0.03 eV, reaction energy 1.21 ± 0.03 eV
* CNCC(C)(Cl)/N=C\S, Ea = 2.13 ± 0.03 eV, reaction energy -0.37 ± 0.03 eV
* CNC/C(C)=N/[CH-][SH+]Cl, Ea = 2.56 ± 0.03 eV, reaction energy 1.07 ± 0.03 eV
* CNC/C(C)=N/C=S.Cl, Ea = 2.59 ± 0.03 eV, reaction energy 0.17 ± 0.03 eV